Calculated reaction path (electronic energies, gas phase; ±2 kJ/mol)

C[C@@](F)(CN)O[C@@H]1C=N1 → C[C@@]1(F)CN[C@@H]2N[C@@H]2O1

Start (Å)
C 1.7 -1.2 0.2
C 0.8 -0.2 -0.5
F 1.3 0.0 -1.7
C -0.6 -0.8 -0.7
N -1.5 0.2 -1.3
O 0.8 1.0 0.1
C 0.0 1.1 1.3
C -1.3 1.6 1.3
N -0.5 2.5 1.5
H 1.4 -1.4 1.2
H 2.7 -0.7 0.2
H 1.8 -2.1 -0.3
H -0.5 -1.7 -1.3
H -1.0 -1.1 0.3
H -1.0 0.7 -2.0
H -2.3 -0.3 -1.7
H 0.5 0.6 2.1
H -2.4 1.4 1.1

Saddle point (Å), 138 kJ/mol above the start
C 1.2 -1.4 0.6
C 0.9 -0.5 -0.5
F 1.8 -0.8 -1.6
C -0.5 -0.7 -1.1
N -1.4 0.5 -0.6
O 1.1 0.9 -0.3
C 0.3 1.4 0.8
C -1.1 1.0 0.7
N -0.7 2.3 0.5
H 0.6 -1.2 1.4
H 2.3 -1.2 0.9
H 1.2 -2.4 0.3
H -0.5 -0.7 -2.2
H -0.9 -1.6 -0.8
H -1.0 1.6 -0.8
H -2.4 0.3 -0.9
H 0.8 1.5 1.7
H -1.8 0.6 1.5

Product (Å), -98 kJ/mol from the start
C 1.9 -1.4 -0.1
C 0.8 -0.4 -0.3
F 1.0 0.3 -1.5
C -0.6 -1.0 -0.4
N -1.6 0.1 -0.6
O 0.9 0.5 0.7
C -0.2 1.4 1.0
C -1.5 1.1 0.4
N -0.7 2.3 0.1
H 1.7 -2.0 0.8
H 2.8 -1.0 -0.0
H 1.9 -2.1 -1.0
H -0.7 -1.6 -1.2
H -0.8 -1.5 0.5
H -0.2 2.2 -0.8
H -2.5 -0.2 -0.7
H -0.1 1.7 2.0
H -2.4 1.4 0.9

Changing bonds at start, saddle and product (Å; atoms numbered as listed): N5–H15 1.01, 1.21, 2.48; N5–C8 2.92, 1.50, 1.43; N9–H15 4.07, 1.52, 1.02


CS(=O)C(=S)CC#N → C[S+](O)/C([S-])=C\C#N ([1,4] hydrogen shift)

Start (Å)
C -0.5 -0.9 -0.4
C -0.1 -1.3 1.1
S -1.9 -1.3 -1.1
S 0.9 -0.2 -1.3
C 0.2 1.5 -1.2
O 2.1 -0.2 -0.4
C -0.2 -0.0 1.9
N -0.2 0.9 2.5
H -0.9 -2.0 1.5
H 0.9 -1.7 1.1
H -0.7 1.5 -1.7
H 0.1 1.8 -0.2
H 0.9 2.1 -1.7

Saddle point (Å), 122 kJ/mol above the start
C -0.7 -1.0 -0.4
C -0.3 -1.2 1.0
S -1.9 -1.6 -1.3
S 0.7 -0.2 -1.3
C 0.3 1.5 -1.1
O 1.8 -0.5 -0.3
C -0.3 0.0 1.8
N -0.2 1.0 2.4
H -0.7 -2.1 1.5
H 1.2 -1.0 0.6
H -0.6 1.7 -1.6
H 0.2 1.7 -0.0
H 1.1 2.1 -1.5

Product (Å), 30 kJ/mol from the start
C -0.7 -1.1 -0.3
C -0.7 -1.3 1.0
S -1.6 -1.5 -1.6
S 0.7 -0.2 -1.1
C -0.0 1.4 -1.1
O 2.0 -0.0 -0.3
C 0.2 -0.6 1.9
N 1.0 0.1 2.4
H -1.5 -1.8 1.5
H 1.8 0.2 0.7
H -1.0 1.4 -1.6
H -0.2 1.7 -0.0
H 0.7 2.1 -1.6

Bond lengths, start to saddle to product (Å; atoms in order): C2–H10 1.09, 1.52, 2.98; O6–H10 2.42, 1.16, 0.98